Calculated reaction path (electronic energies, gas phase; machine-learned potential, ±0.6 kcal/mol)

CC1C=NC(Cl)=C1O → CC1=C(O)C(Cl)=NC1 ([1,5] hydrogen shift)

Reactant (Å):
C 1.5 0.8 -0.3
C 0.1 0.5 -0.6
C -0.1 -0.8 -1.3
N -0.8 -1.7 -0.7
C -1.2 -1.1 0.5
Cl -2.1 -2.0 1.6
C -0.7 0.1 0.6
O -0.9 1.0 1.7
H 1.6 1.7 0.4
H 2.1 1.0 -1.2
H 2.0 0.0 0.3
H -0.4 1.3 -1.1
H 0.4 -1.0 -2.3
H -1.4 0.6 2.3

Transition state (Å), 27 kcal/mol above it:
C 1.5 1.2 -0.4
C 0.3 0.2 -0.3
C -0.0 -0.8 -1.2
N -1.0 -1.6 -0.8
C -1.3 -1.1 0.5
Cl -2.5 -1.8 1.5
C -0.5 -0.0 0.8
O -0.5 0.7 2.0
H 1.3 2.1 0.1
H 1.8 1.3 -1.4
H 2.3 0.7 0.2
H -0.5 0.4 -1.3
H 0.5 -1.0 -2.2
H -1.2 0.3 2.5

Product (Å), at -8 kcal/mol:
C 1.4 1.3 -0.3
C 0.4 0.3 -0.2
C -0.0 -0.7 -1.3
N -1.1 -1.5 -0.7
C -1.3 -1.1 0.4
Cl -2.5 -1.7 1.5
C -0.5 0.0 0.8
O -0.5 0.7 2.0
H 1.5 1.9 0.6
H 1.3 2.0 -1.2
H 2.4 0.8 -0.5
H -0.4 -0.2 -2.2
H 0.8 -1.4 -1.5
H -1.2 0.3 2.5

Bond lengths, start to saddle to product (Å; atoms in order): C2-H12 1.09, 1.32, 2.17; C3-H12 2.14, 1.31, 1.09